[R]C(O)C(=O)CO: computed barriers for 12 substituents R (electronic energies, gas phase; closed-shell steps only; lowest routes found; from a machine-learned potential)

R = trifluoromethyl: O=C(CO)C(O)C(F)(F)F → O[C@@H](C(F)(F)F)[C@]1(O)CO1

barrier, kJ/mol
CC(C)(C)C(O)C(=O)CO → CC(C)(C)[C@@H](O)[C@@]1(O)CO1: 238 ± 2
O=C(CO)C(O)CO → OC[C@@H](O)[C@@]1(O)CO1: 245 ± 1
O=C(CO)C(O)CCO → OCC[C@@H](O)[C@@]1(O)CO1: 246 ± 2
O=C(CO)C(O)CF → O[C@@H](CF)[C@]1(O)CO1: 247 ± 2
O=C(CO)C(O)C(F)(F)F → O[C@@H](C(F)(F)F)[C@]1(O)CO1: 247 ± 3
CC(O)C(=O)CO → C[C@@H](O)[C@@]1(O)CO1: 249 ± 1
C=CC(O)C(=O)CO → C=C[C@@H](O)[C@@]1(O)CO1: 251 ± 1
NCC(O)C(=O)CO → NC[C@@H](O)[C@@]1(O)CO1: 252 ± 2
NC(O)C(=O)CO → N[C@@H](O)[C@@]1(O)CO1: 253 ± 2
O=C(CO)C(O)CCl → O[C@@H](CCl)[C@]1(O)CO1: 256 ± 2
CN(C)C(O)C(=O)CO → CN(C)[C@@H](O)[C@@]1(O)CO1: 261 ± 3
O=C(CO)C(O)Cl → O[C@@H](Cl)[C@]1(O)CO1: 266 ± 2